Calculated reactions, lowest barriers found (gas phase, no zero-point energy; products apart; from a machine-learned potential, ±2 kJ/mol)

Reactions of FC1=NNNC=N1

| product | reaction energy (kJ/mol) | barrier (kJ/mol) | kind |
|---|---|---|---|
| N=C/N=C(/F)N=N | +8 | 87 | ring opening |
| FC1N=C[N-][NH+]=N1 | -4 | 178 | hydrogen shift |
| FC1=NCNN=N1 | -15 | 198 | [1,5] hydrogen shift |
| F[C-]1N=NNC=[NH+]1 | +91 | 208 | hydrogen shift |
| FC1=NC=NNN1 | -11 | 231 | [1,5] hydrogen shift |
| FC1=NC2NN2N1 | +44 | 267 |  |

Reactions of CC#CC(=C=O)CBr

| product | reaction energy (kJ/mol) | barrier (kJ/mol) | kind |
|---|---|---|---|
| C=C(C#CC)C(=O)Br | -41 | 128 | [1,3] shift of a group |
| C=C=C1C(O)=C1CBr | +194 | 297 |  |
| C=CC#CCBr.[C-]#[O+] | +16 | 314 | loss of carbon monoxide |
| C/C=C1\C(=O)\C1=C\Br | +87 | 330 |  |